N#CCCS with 14 partners: lowest computed barriers found (electronic energies, gas phase; reactants and products apart; closed-shell steps only; ±0.6 kcal/mol)

dimethylborane: CB(C)N=CCCS, barrier 10.0 kcal/mol, ΔE -34.4 kcal/mol
formonitrile oxide: SCCc1ncno1, barrier 14.9 kcal/mol, ΔE -54.1 kcal/mol
hydroxyborane: OB/N=C/CCS, barrier 23.7 kcal/mol, ΔE -28.6 kcal/mol
vinyl alcohol: N=C(CC=O)CCS, barrier 24.1 kcal/mol, ΔE -13.7 kcal/mol
phosphaethene: CPN=C=CCS, barrier 27.4 kcal/mol, ΔE -7.3 kcal/mol
2-methoxybutadiene: COC1=CCN=C(CCS)C1, barrier 31.6 kcal/mol, ΔE -22.2 kcal/mol
furan: SCCC1=N[C@H]2C=C[C@@H]1O2, barrier 35.7 kcal/mol, ΔE 15.1 kcal/mol
nitrone: C=NC.N#CCCSO, barrier 38.5 kcal/mol, ΔE -21.1 kcal/mol
methyl vinyl ether: COC(C)SCCC#N, barrier 38.5 kcal/mol, ΔE -21.8 kcal/mol
imidazole: SCCC1=N[C@H]2N=C[C@@H]1N2, barrier 41.5 kcal/mol, ΔE 22.8 kcal/mol
hydrogen sulfide: N=C(S)CCS, barrier 48.0 kcal/mol, ΔE -4.7 kcal/mol
methylamine: CNC(=N)CCS, barrier 50.9 kcal/mol, ΔE -14.8 kcal/mol
methanol: COC(=N)CCS, barrier 51.7 kcal/mol, ΔE -13.3 kcal/mol
trimethylphosphine: C/C(CCS)=N\P(C)C, barrier 88.3 kcal/mol, ΔE -10.2 kcal/mol